Calculated reactions (electronic energies, gas phase; relative to separate molecules; products apart, ions in contact; closed-shell steps only)

C[C@H]1C[C@]12[CH2:1][C@@:2]2(C)[NH2:3] → C[C@H]1C[C@@]1([CH3:1])[C:2](C)=[NH:3] (rearrangement): broken C1–C2, N3–H4; formed C1–H4; Ea = 51.8 ± 2.1 kcal/mol   ΔE = -22.0 ± 0.6 kcal/mol

C[C@H]1C[C@]12C[C@@:1]2([CH3:2])[NH2:3] → C[C@H]1C[C@]12C[C:1]2=[NH:3].[CH4:2] (loss of methane): broken C1–C2, N3–H4; formed C2–H4; Ea = 97.8 ± 2.1 kcal/mol   ΔE = 27.3 ± 0.6 kcal/mol


O=C1CCO[NH:1]C1=[O:2] → O=C1CCO[N:1]=C1[OH:2] ([1,3] hydrogen shift): broken N1–H3; formed O2–H3; Ea = 43.5 ± 0.6 kcal/mol   ΔE = 1.7 ± 0.6 kcal/mol

O=C1C[CH2:1][O:2][NH:3]C1=[O:4] → O=C(C[CH:1]=[O:2])C(=[NH:3])[OH:4] (rearrangement): broken C1–H5, O2–N3; formed O4–H5; Ea = 61.5 ± 0.6 kcal/mol   ΔE = -32.2 ± 0.6 kcal/mol

O=C1N[O:3][CH2:2][CH2:1]C1=O → O=C(N[OH:3])C(=O)[CH:1]=[CH2:2] (rearrangement): broken C1–H4, C2–O3; formed O3–H4; Ea = 68.0 ± 0.6 kcal/mol   ΔE = 1.4 ± 0.6 kcal/mol

O=C1NOC[CH2:2]C1=[O:1] → O=C1NOC[CH:2]=C1[OH:1] ([1,3] hydrogen shift): broken C2–H3; formed O1–H3; Ea = 70.7 ± 0.6 kcal/mol   ΔE = -2.0 ± 0.6 kcal/mol

O=[C:1]1[CH2:2]CON[C:3]1=O → O=[CH:1][CH:2]1CON[C:3]1=O (rearrangement): broken C1–C3, C2–H4; formed C1–H4, C2–C3; Ea = 77.8 ± 2.1 kcal/mol   ΔE = -0.4 ± 0.6 kcal/mol

O=[C:1]1[CH2:2][CH2:3][O:4][NH:5][C:6]1=O → O=[C:6]=[NH:5].[CH2:2]=[CH:3][OH:4].[O+]#[C-:1] (fragmentation): broken C1–C2, C1–C6, C3–H7, O4–N5; formed O4–H7; Ea = 81.7 ± 0.6 kcal/mol   ΔE = -19.2 ± 0.6 kcal/mol


N=[CH:1][CH2:2][SiH2]O.NC([SH:3])=[C:4]=CCN1OS1 → NC(=[S:3])/[CH:4]=C/CN1OS1.O[SiH2][CH3:2].[NH+]#[C-:1] (fragmentation): broken C1–C2, C1–H5, S3–H6; formed C2–H6, H5–C4; Ea = 69.9 ± 1.0 kcal/mol   ΔE = -5.8 ± 1.0 kcal/mol


CC(=O)[C@@H]([CH:1]=[NH:2])[C@:3](C)([OH:4])[Cl:5] → CC(=O)C([CH:1]([NH2:2])[Cl:5])[C:3](C)=[O:4] (rearrangement): broken C3–Cl5, O4–H6; formed C1–Cl5, N2–H6; Ea = 17.1 ± 0.7 kcal/mol   ΔE = -7.9 ± 0.7 kcal/mol

CC(=O)[C@@H:1](C=[NH:2])[C@:3](C)([OH:4])[Cl:5] → CC(=O)[C:1](=C[NH2:2])[C:3](C)=[O:4].[ClH:5] (loss of hydrogen chloride): broken C1–H6, C3–Cl5, O4–H7; formed N2–H7, Cl5–H6; Ea = 24.1 ± 0.7 kcal/mol   ΔE = -4.1 ± 0.7 kcal/mol

CC(=O)[C@@H](C=N)[C@:1](C)([OH:2])[Cl:3] → CC(=O)C(C=N)[C:1](C)=[O:2].[ClH:3] (loss of hydrogen chloride): broken C1–Cl3, O2–H4; formed Cl3–H4; Ea = 36.4 ± 0.7 kcal/mol   ΔE = 11.5 ± 0.7 kcal/mol

CC(=O)[C@@H:1](C=[NH:2])[C@](C)(O)Cl → CC(=O)/[C:1](=C\[NH2:2])C(C)(O)Cl ([1,3] hydrogen shift): broken C1–H3; formed N2–H3; Ea = 59.3 ± 0.7 kcal/mol   ΔE = -4.9 ± 0.7 kcal/mol

CC(=O)[C@@H:1](C=[NH:2])[C@:3](O)(Cl)[CH3:4] → CC(=O)/[CH:1]=C/[NH2:2].O[C:3](Cl)=[CH2:4] (fragmentation): broken C1–C3, C4–H5; formed N2–H5; Ea = 59.8 ± 0.7 kcal/mol   ΔE = 25.1 ± 0.7 kcal/mol

CC(=[O:1])[C@@H:2](C=N)[C@](C)(O)Cl → C/C([OH:1])=[C:2](\C=N)C(C)(O)Cl ([1,3] hydrogen shift): broken C2–H3; formed O1–H3; Ea = 64.3 ± 0.7 kcal/mol   ΔE = 9.6 ± 0.7 kcal/mol


C[C:1]1([F:2])CN/C1=C(\Cl)[NH2:3] → C[C:1]1=C(C(Cl)=[NH:3])NC1.[FH:2] (loss of hydrogen fluoride): broken C1–F2, N3–H4; formed F2–H4; Ea = 35.6 ± 0.7 kcal/mol   ΔE = 11.1 ± 0.6 kcal/mol

CC1(F)CN/C1=[C:1](/N)[Cl:2] → CC1(F)CNC1=[C:1]=[NH2+].[Cl-:2] (dissociation): broken C1–Cl2; Ea = 39.0 ± 0.6 kcal/mol   ΔE = 29.6 ± 0.6 kcal/mol


C[C@@]1(F)C(=S)C[NH:1][C@H:2]1[Br:3] → CC1(F)C(=S)C[N:1]=[CH:2]1.[BrH:3] (loss of hydrogen bromide): broken N1–H4, C2–Br3; formed Br3–H4; Ea = 21.3 ± 0.7 kcal/mol   ΔE = 16.9 ± 0.7 kcal/mol

S=C1CN[C@@H](Br)[C@:2]1([CH3:1])[F:3] → S=C1CNC(Br)[C:2]1=[CH2:1].[FH:3] (loss of hydrogen fluoride): broken C1–H4, C2–F3; formed F3–H4; Ea = 58.5 ± 0.6 kcal/mol   ΔE = 14.5 ± 0.6 kcal/mol

C[C@@:1]1([F:2])C(=S)CN[C@H:3]1Br → C[C:1]1=[C:3](Br)NCC1=S.[FH:2] (loss of hydrogen fluoride): broken C1–F2, C3–H4; formed F2–H4; Ea = 66.4 ± 0.6 kcal/mol   ΔE = -0.1 ± 0.6 kcal/mol

C[C@]1(F)[C@H](Br)[NH:3]C[C:1]1=[S:2] → C[C@]1(F)[C@H](Br)[N:3]2C[C@:1]12[SH:2] (rearrangement): broken N3–H4; formed C1–N3, S2–H4; Ea = 71.6 ± 0.6 kcal/mol   ΔE = 31.1 ± 0.6 kcal/mol


CC[N:1]([CH3:2])[C:3](C)(C)C([SiH3])=[O:4] → CC[N:1]=[CH2:2].C[C:3](C)=C([SiH3])[OH:4] (fragmentation): broken N1–C3, C2–H5; formed O4–H5; Ea = 50.0 ± 0.7 kcal/mol   ΔE = 19.9 ± 0.7 kcal/mol

CCN(C)C(C)(C)C(=[O:1])[SiH3:2] → CCN(C)C(C)(C)C([OH:1])=[SiH2:2] ([1,3] hydrogen shift): broken Si2–H3; formed O1–H3; Ea = 61.3 ± 0.7 kcal/mol   ΔE = 26.2 ± 0.7 kcal/mol

CCN(C)[C:1](C)([CH3:2])[C:3](=O)[SiH3] → CCN(C)[C:1](C)=[CH2:2].O=[CH:3][SiH3] (fragmentation): broken C1–C3, C2–H4; formed C3–H4; Ea = 70.3 ± 0.7 kcal/mol   ΔE = 27.2 ± 0.7 kcal/mol

CC(C)(C(=O)[SiH3])[N:3](C)[CH2:2][CH3:1] → CC(C)(C(=O)[SiH3])[NH:3]C.[CH2:1]=[CH2:2] (loss of ethylene): broken C1–H4, C2–N3; formed N3–H4; Ea = 71.5 ± 0.7 kcal/mol   ΔE = 19.1 ± 0.7 kcal/mol

CN(C[CH3:1])C(C)(C)[C:2]([SiH3])=[O:3] → CN1C[CH2:1][C:2]([SiH3])([OH:3])C1(C)C (rearrangement): broken C1–H4; formed C1–C2, O3–H4; Ea = 79.6 ± 0.7 kcal/mol   ΔE = -9.3 ± 0.7 kcal/mol

CC(C)(C(=O)[SiH3])[N:2]([CH2:1]C)[CH3:3] → CC(C)(C(=O)[SiH3])/[N:2]=[CH:1]/C.[CH4:3] (loss of methane): broken C1–H4, N2–C3; formed C3–H4; Ea = 85.3 ± 2.1 kcal/mol   ΔE = 3.4 ± 0.7 kcal/mol


CC[CH:1](C=[N+:2](C)C)[C:3](C)=O → CC/[CH:1]=C/[N+:2](C)(C)[C:3](C)=O ([1,3] shift of a group): broken C1–C3; formed N2–C3; Ea = 46.0 ± 0.7 kcal/mol   ΔE = 15.0 ± 0.7 kcal/mol

CC([CH:1](C=[N+](C)C)[CH2:2][CH3:3])=[O:4] → C/C(=[CH:1]/C=[N+](C)C)[OH:4].[CH2:2]=[CH2:3] (loss of ethylene): broken C1–C2, C3–H5; formed H5–O4; Ea = 72.8 ± 0.7 kcal/mol   ΔE = 18.4 ± 0.7 kcal/mol